Computed activation energies (gas phase, electronic energies; relative to separate molecules; closed-shell steps only)

{
  "reactant": "C#C[C@@H]1S[C@H]1O.NCC1(O)CS1",
  "reactions_kj_mol": [
    {
      "product": "C#CCNCC1(O)CS1.OC=S",
      "barrier": 337,
      "error": 9
    }
  ]
}


{
  "reactant": "CC1NCC=C(C(=N)Br)S1",
  "reactions_kj_mol": [
    {
      "product": "C/C=[NH+]/C/C=C(\\[S-])C(=N)Br",
      "barrier": 138,
      "error": 3,
      "type": "ring opening"
    },
    {
      "product": "C=CC(=S)C(=N)Br.CC=N",
      "barrier": 194,
      "error": 3,
      "type": "retro-[4+2] cycloaddition"
    },
    {
      "product": "C/C=N/CCC(=S)C(=N)Br",
      "barrier": 238,
      "error": 3
    },
    {
      "product": "C/C=N\\CCC(=S)C(=N)Br",
      "barrier": 252,
      "error": 3
    },
    {
      "product": "CC1NCC[C-](C#N)[S+]1Br",
      "barrier": 276,
      "error": 3
    },
    {
      "product": "C=CC(SC(C)=N)C(=N)Br",
      "barrier": 359,
      "error": 3
    }
  ]
}


{
  "reactant": "N[C@@]12SC[C@@H]1CC2=O",
  "reactions_kj_mol": [
    {
      "product": "C=CCC(=O)C(N)=S",
      "barrier": 140,
      "error": 9
    },
    {
      "product": "N=C1C(=O)CC1CS",
      "barrier": 159,
      "error": 9
    },
    {
      "product": "N=C1SCC1CC=O",
      "barrier": 255,
      "error": 9
    },
    {
      "product": "N=C1SCCCC1=O",
      "barrier": 347,
      "error": 2
    }
  ]
}